Calculated reaction energies (gas phase, electronic energies; closed-shell steps only; from a machine-learned potential, ±0.8 kcal/mol)

Reactions of C=C(C)[C@@H](C)[C@H](C)[C@@H](N)CC
* CC[C@H](N)[C@@H](C)[C@H](C)C1CC1, ΔE = 10.0 kcal/mol